Isomers by computed energy, kcal/mol (gas phase, electronic energies; best shapes found; machine-learned potential, ±0.6 kcal/mol)

N=C1OCOOCS1 < [O-][NH+]1OCSC12CO2 < C1OONC2(CO2)S1
0.0, 36.7, 45.6

C[SiH2][Si@H](O)N1P[C@H]1C < C[SiH2][Si@H](O)N1P[C@@H]1C < C[SiH2][SiH](O)/N=C(/C)P < C=C(P)N[SiH](O)[SiH2]C
0.0, 0.6, 0.7, 1.0